Computed reactions, easiest found (gas phase, electronic energies; products apart)

Reactions of CN1B2CNOC(=C=O)C21
→ CN1B(C[NH+]=O)C1C#C[O-]: barrier 30.1 ± 2.2 kcal/mol   ΔE = +28.9 ± 2.1 kcal/mol  (ring opening)
→ C=NB1C=C(C=O)ONC1: barrier 30.3 ± 0.7 kcal/mol   ΔE = -49.3 ± 0.7 kcal/mol
Reactions of CN1CN=C(O)CO1
→ CN1CNC(=O)CO1: barrier 39.5 ± 0.6 kcal/mol   ΔE = -8.2 ± 0.6 kcal/mol  ([1,3] hydrogen shift)
→ C=NC(=C)O.CN=O: barrier 52.7 ± 0.6 kcal/mol   ΔE = +45.9 ± 0.6 kcal/mol  (retro-[4+2] cycloaddition)
→ C[NH+]1C[N-]C(O)=CO1: barrier 60.6 ± 0.6 kcal/mol   ΔE = +49.5 ± 0.6 kcal/mol  (hydrogen shift)
→ C=NC/N=C(/O)CO: barrier 62.0 ± 0.6 kcal/mol   ΔE = -16.3 ± 0.6 kcal/mol
→ C/N=C\N=C(\O)CO: barrier 62.5 ± 2.1 kcal/mol   ΔE = -23.6 ± 0.6 kcal/mol
→ C=NOCC(O)N=C: barrier 74.6 ± 0.6 kcal/mol   ΔE = +21.7 ± 0.6 kcal/mol
→ [CH]/N=C(/O)CONC: barrier 79.0 ± 0.6 kcal/mol   ΔE = +60.7 ± 0.6 kcal/mol
→ CON(C)CN=C=O: barrier 93.1 ± 0.6 kcal/mol   ΔE = +2.2 ± 0.6 kcal/mol
Reactions of CC(=C=O)O/C=C1\NCO1
→ C=[NH+]/C([O-])=C\OC(C)=C=O: barrier 32.5 ± 0.7 kcal/mol   ΔE = -0.9 ± 0.7 kcal/mol  (ring opening)
→ CC#COC1(C=O)NCO1: barrier 33.0 ± 0.8 kcal/mol   ΔE = +1.9 ± 0.7 kcal/mol  ([3,3] sigmatropic shift)
→ C=C=C=O.O=CC1NCO1: barrier 47.3 ± 0.8 kcal/mol   ΔE = +17.1 ± 0.7 kcal/mol
→ C=O.CC(=C=O)OC=C=N: barrier 52.5 ± 0.7 kcal/mol   ΔE = +16.0 ± 0.7 kcal/mol  (retro-[2+2] cycloaddition)
Reactions of C[C@]12CC[C@](N)(C1)S2
→ CC1(S)CCC(=N)C1: barrier 28.9 ± 0.6 kcal/mol   ΔE = -5.0 ± 0.6 kcal/mol
→ C=C(N)CCC(C)=S: barrier 32.1 ± 0.6 kcal/mol   ΔE = +10.5 ± 0.6 kcal/mol
→ CC1(S)C=C(N)CC1: barrier 38.6 ± 0.6 kcal/mol   ΔE = -4.5 ± 0.6 kcal/mol
→ C=C(C)CCC(N)=S: barrier 48.6 ± 0.6 kcal/mol   ΔE = -1.2 ± 0.6 kcal/mol
→ CC1(C)CCC(=N)S1: barrier 88.6 ± 0.6 kcal/mol   ΔE = -12.9 ± 0.6 kcal/mol
Reactions of CN(N)C(=C=O)CCl
→ C/N=C(/CCl)C(N)=O: barrier 33.6 ± 0.6 kcal/mol   ΔE = -52.0 ± 0.6 kcal/mol  ([1,3] shift of a group)
→ CC(=O)/C(CCl)=N/N: barrier 58.5 ± 0.6 kcal/mol   ΔE = -33.9 ± 0.6 kcal/mol  ([1,3] shift of a group)
→ C[N+](=N)/C(=C/[O-])CCl: barrier 61.9 ± 0.7 kcal/mol   ΔE = -3.5 ± 0.6 kcal/mol  ([1,4] hydrogen shift)
→ CN1NC(=O)C1CCl: barrier 62.8 ± 0.6 kcal/mol   ΔE = -19.6 ± 0.6 kcal/mol
Reactions of CCN(C=O)C(C)F
→ C/C=N/CC.O=CF: barrier 51.5 ± 0.6 kcal/mol   ΔE = +22.4 ± 0.6 kcal/mol
→ C=CN(C=O)CC.F: barrier 52.5 ± 0.6 kcal/mol   ΔE = +13.5 ± 0.6 kcal/mol  (loss of hydrogen fluoride)
→ C=CF.CC/N=C/O: barrier 62.8 ± 0.6 kcal/mol   ΔE = +37.2 ± 0.6 kcal/mol
→ C=C.CC(F)/N=C/O: barrier 64.5 ± 0.6 kcal/mol   ΔE = +31.2 ± 0.6 kcal/mol  (loss of ethylene)
→ CCNC(C)F.[C-]#[O+]: barrier 82.6 ± 0.6 kcal/mol   ΔE = +13.2 ± 0.6 kcal/mol  (loss of carbon monoxide)
→ C=CF.CCNC=O: barrier 90.0 ± 0.6 kcal/mol   ΔE = +25.5 ± 0.6 kcal/mol
→ C=O.CC/N=C(/C)F: barrier 90.4 ± 0.6 kcal/mol   ΔE = +32.4 ± 0.6 kcal/mol  (loss of formaldehyde)
→ CCF.CCN=C=O: barrier 102.4 ± 0.6 kcal/mol   ΔE = +13.3 ± 0.6 kcal/mol